Computed reactions and their energies (gas phase, electronic energies; relative to separate molecules; closed-shell steps only; ±3 kJ/mol)

Start: C#N.O=CCS(=O)(=O)Cl
- N=CO/C=C/S(=O)(=O)Cl: energy change -16 kJ/mol
- N=COS(=O)(Cl)=CC=O: energy change 144 kJ/mol
- C=S(=O)(Cl)O/C=N\C=O: energy change 160 kJ/mol

* * *

Start: O=S1(=O)CCC=C1C(F)(F)F
- O=S1(O)=C(C(F)(F)F)C=CC1: energy change 159 kJ/mol
- O=S1(O)=CCC=C1C(F)(F)F: energy change 182 kJ/mol
- C/C=C\C(=S(=O)=O)C(F)(F)F: energy change 136 kJ/mol